Computed reactions, easiest found (gas phase, no zero-point energy; reactants and products apart; ±0.6 kcal/mol)

CCC(Cl)(OC)SC
* C/C=C(\OC)SC.Cl, barrier 26.7 kcal/mol, ΔE = 18.0 kcal/mol
* CCC(=O)SC.CCl, barrier 63.7 kcal/mol, ΔE = -6.9 kcal/mol
* COC(C)(CCl)SC, barrier 66.0 kcal/mol, ΔE = 0.9 kcal/mol
* C/C=C(/Cl)SC.CO, barrier 76.7 kcal/mol, ΔE = 19.3 kcal/mol
* CCC(=S)OC.CCl, barrier 79.8 kcal/mol, ΔE = 7.0 kcal/mol
O=NCC#CO.O=c1o[nH]cc1O
* O=C=C(CN=O)C1(O)CNOC1=O, barrier 16.3 kcal/mol, ΔE = -45.6 kcal/mol
* O=NC/C(=C\O)C1(O)C=NOC1=O, barrier 28.8 kcal/mol, ΔE = -49.7 kcal/mol
N#CC1C[SiH2]1.N/C=N\OCO
* CC(C#N)[SiH2]OCO/N=C\N, barrier 17.4 kcal/mol, ΔE = -64.2 kcal/mol
* N#C[C@@H]1C[Si@H]1N(CN)OCO, barrier 39.2 kcal/mol, ΔE = -18.4 kcal/mol
CC(N)=C=C(O)CN
* CC([NH3+])=C=C([O-])CN, barrier 34.3 kcal/mol, ΔE = 30.8 kcal/mol
* C/C(N)=C\C(=O)CN, barrier 38.2 kcal/mol, ΔE = -30.5 kcal/mol
* CC(=N)C#CCN.O, barrier 45.9 kcal/mol, ΔE = 11.7 kcal/mol
* C=C(N)C#CCN.O, barrier 62.4 kcal/mol, ΔE = 15.4 kcal/mol
* C=N.CC(N)C#CO, barrier 63.9 kcal/mol, ΔE = 39.9 kcal/mol
* C.NC#CC(=O)CN, barrier 79.2 kcal/mol, ΔE = 14.1 kcal/mol
* C=N.CC(N)=C=CO, barrier 104.4 kcal/mol, ΔE = 25.9 kcal/mol
* C.N=C=C=C(O)CN, barrier 105.1 kcal/mol, ΔE = 19.8 kcal/mol
C=C1[C@@H](O)CC[C@]1(C)N=N
* CC1=C(C)C(O)CC1.N#N, barrier 8.9 kcal/mol, ΔE = -57.3 kcal/mol
* C=CC(O)C(=C)/C(C)=N\N, barrier 67.1 kcal/mol, ΔE = 11.1 kcal/mol
* C=C(C(C)=[N+]=[N-])C(O)CC, barrier 67.9 kcal/mol, ΔE = 6.7 kcal/mol
* C=C1C=CCC1(C)N=N.O, barrier 73.6 kcal/mol, ΔE = 8.1 kcal/mol
CC1=NOC1=N.CS/C(S)=N/Cl
* CS/C(=N/Cl)SC(=N)/C(C)=N\O, barrier 32.2 kcal/mol, ΔE = -22.6 kcal/mol
* CSC(=S)N(Cl)NC1ON=C1C, barrier 56.6 kcal/mol, ΔE = 11.4 kcal/mol